Loss of methane, calculated (gas phase, electronic energies; relative to separate molecules; products apart, ions in contact; closed-shell steps only; machine-learned potential)

(barrier, reaction energy; kcal/mol)
COCOCS(C)=O.S → C.COCOC[S+]=O.[SH-]: 66.1 ± 2.1, 45.2 ± 2.1
CN(CCCC=O)C(C)(C)S → C.CC(=S)N(C)CCCC=O: 75.3 ± 0.8, 1.0 ± 0.8
BC1=NCC(=C)C1C → BC1=CC(=C)C=N1.C: 76.5 ± 0.6, 9.4 ± 0.6
C/C(CO)=N\C(C)S → C.C=C(CO)/N=C\S: 84.1 ± 0.6, 23.0 ± 0.6
CC(=O)NC(C=O)/C=C/CC(=O)O → C.O=C=NC(C=O)/C=C/CC(=O)O: 86.7 ± 0.9, 16.1 ± 0.9
COCOCCc1ccccc1 → C.O=COCCc1ccccc1: 89.8 ± 2.1, -16.5 ± 0.5
COCOCCN → C.NCCOC=O: 100.4 ± 2.1, -16.0 ± 0.5
C=C(C)COCOC → C.C=C(C)COC=O: 102.0 ± 2.0, -16.1 ± 0.3
COCOCSC → C.CSCOC=O: 102.8 ± 0.5, -13.8 ± 0.5
CO[C@@H](C)[C@H](CN)C(C)C → C.CO/C=C(/CN)C(C)C: 116.6 ± 0.7, 17.2 ± 0.7